Calculated reaction energies (gas phase, no zero-point energy; products apart; closed-shell steps only; ±0.7 kcal/mol)

product, reaction energy (kcal/mol)

Reactions of CC[C@](F)(C=S)[C@@H](N)OC
C=C.COC(N)/C(F)=C\S	30.0
CCC(F)(C=N)C=S.CO	17.4
C/C=C(/C=S)C(N)OC.F	10.4
CCC(=C=S)C(N)OC.F	13.2

---

Reactions of CC[Si@H]1CCC[C@H](ON)O1
CC[SiH](CCCC=O)ON	11.1
CC[Si@@]1(C)CC[C@H](ON)O1	-9.1

---

Reactions of N/C=N\C1(N)CNCOC1
C=NCC(N)(CO)/N=C\N	6.3

---

Reactions of Bn1cccc1O
BN1C=CCC1=O	-8.4
BN/C=C\C=C=O	15.6
BN1CC=CC1=O	-9.8